[3+2] cycloaddition, calculated (gas phase, no zero-point energy; relative to separate molecules; from a machine-learned potential)

(barrier, reaction energy; kJ/mol)
- C=[N+]=[N-].NC(=O)c1ccccc1 → NC1(c2ccccc2)N=NCO1: 134 ± 4, -31 ± 4
- O=C(O)Cc1ccccc1.O=[O+][O-] → O=C(O)CC1=CC=C[C@H]2OOO[C@@H]12: 59 ± 2, -101 ± 3
- C=[O+][O-].Oc1ccccc1 → OC1=C[C@H]2OOC[C@H]2C=C1: 23 ± 2, -141 ± 2
- C=Cc1ccccc1.O=[O+][O-] → C=CC1=CC=C[C@H]2OOO[C@@H]12: 61 ± 2, -104 ± 2
- Fc1ccc(-c2ccccc2)cc1.[N-]=[N+]=N → Fc1ccc([C@]23C=CC=C[C@H]2NN=N3)cc1: 163 ± 5, 47 ± 5
- C#[N+][O-].COc1ccc(-c2ccccc2)cc1 → COC1=CC=C(c2ccccc2)[C@H]2ON=C[C@@H]12: 78 ± 5, -69 ± 5
- C=[O+][O-].CC(C)c1ccccc1 → CC(C)C1=C[C@H]2OOC[C@H]2C=C1: 27 ± 2, -137 ± 2
- C=[O+][O-].CC(C)c1ccccc1 → CC(C)C1=CC=C[C@H]2COO[C@@H]12: 24 ± 2, -136 ± 2
- CC#Cc1ccccc1.O=[N+]([O-])O → CC1=C(c2ccccc2)ON(O)O1: 136 ± 4, -89 ± 4
- CN=[N+]=[N-].CS(=O)(=O)c1ccccc1 → CN1N=N[C@H]2C=CC=C[C@]21S(C)(=O)=O: 137 ± 4, 21 ± 4